Loss of carbon dioxide: 10 computed examples (gas phase, no zero-point energy; products apart; closed-shell steps only; machine-learned potential)

(barrier, reaction energy; eV)
- CNCC(S)C(=O)C(=O)O → CNCC(S)C=O.O=C=O: 3.26 ± 0.03, -0.39 ± 0.03
- O=C(O)CC/C(O)=C/S → CC/C(O)=C/S.O=C=O: 3.33 ± 0.03, -0.21 ± 0.03
- C=C/C=C(\O)CC(=O)O → C=C/C=C(/C)O.O=C=O: 3.38 ± 0.02, -0.29 ± 0.02
- C/C=C\C(=O)C(=O)O → CCC=C=O.O=C=O: 2.48 ± 0.02, -0.29 ± 0.01
- C[Si](C)(C)/C=C(\O)CCC(=O)O → CC/C(O)=C/[Si](C)(C)C.O=C=O: 3.53 ± 0.04, -0.10 ± 0.04
- O=C/C=C(/O)CC(=O)O → C=C(O)CC=O.O=C=O: 1.84 ± 0.02, 0.08 ± 0.02
- CC(C)(C)OC(=O)O → CC(C)(C)O.O=C=O: 1.80 ± 0.01, -0.04 ± 0.01
- C=C(O)CCC(=O)O → C=C(O)CC.O=C=O: 3.39 ± 0.01, -0.13 ± 0.01
- CS/C=C(\O)CCC(=O)O → CC/C(O)=C/SC.O=C=O: 3.62 ± 0.03, -0.20 ± 0.03
- C=C/C=C(\O)CC(=O)O → C=CCC(=C)O.O=C=O: 1.64 ± 0.02, -0.03 ± 0.02